[R]C=CCCl with nitrone: calculated barriers against R (electronic energies, gas phase; reactants and products apart; lowest routes found; machine-learned potential, ±0.8 kcal/mol)

R = amino: C=[N+](C)[O-].N/C=C/CCl → C=NC.N[C@@H]1O[C@H]1CCl

barrier relative to R = H, reaction energy (kcal/mol)
- allyl  2  -21
- dimethylphosphino  -2  -19
- trifluoromethoxy  -3  -21
- amino  1  -20
- H  0  -19
(R = H: 48 kcal/mol)